Isomers, calculated energies in kJ/mol (gas phase, no zero-point energy; best shapes found; ±3 kJ/mol)

isomer,energy
N=C1CCNC=C1O,0
NC1=C(O)C=NCC1,17
CCN/C=C(/O)C#N,53
NC1=C([O-])C=[NH+]CC1,70

---

isomer,energy
C/N=C(\F)C(C)=N,0
C/N=C(/F)C(C)=N,22
CC1=C(F)N(C)N1,208
CC1N=[N+](C)[C-]1F,278

---

isomer,energy
C#C[SiH](N)/N=C1C=C/1S,0
C#C[SiH](N)/N=C1/CC1=S,29
C=C1N(C2=CC2=S)[SiH]1N,33
C#C/[Si](N)=N\C1=C(S)C1,89

---

isomer,energy
ClN[C@H]1[C@H]2CN[C@@H]1OC2,0
OC[C@@H]1CN=C[C@H]1NCl,3
Cl/N=C/C1CNCOC1,8
C/N=C\OC/C=C/NCl,88
NC[C@H]1CO[C][C@H]1NCl,212